Loss of methanol: 10 computed examples (gas phase, no zero-point energy; products apart; closed-shell steps only; from a machine-learned potential)

barrier, reaction energy in eV
CC[C@@H](C)[C@@H](CCl)OC | CCC(C)/C=C\Cl.CO | 2.98 ± 0.03 | +0.71 ± 0.03
COC(C)(CS)C(C)C | C=C(CS)C(C)C.CO | 2.88 ± 0.03 | +0.70 ± 0.03
CON(C)/C(C)=N/CCO | C=NC(=C)N(C)OC.CO | 3.81 ± 0.03 | +1.56 ± 0.03
COC1C/C1=C/O | CO.O=CC1=CC1 | 1.89 ± 0.01 | +0.99 ± 0.01
COC(C)(CS)C(C)C | CC(C)=C(C)CS.CO | 3.01 ± 0.03 | +0.63 ± 0.03
C=C([C@@H]1CO1)[C@@H](C)OC | C=CC(=C)C1CO1.CO | 3.04 ± 0.02 | +0.70 ± 0.02
CCOC(C)C1(OC)CC1 | CCOC(C)=C1CC1.CO | 3.52 ± 0.02 | +0.95 ± 0.02
COC(=O)COCCCl | CO.O=C=COCCCl | 3.41 ± 0.03 | +2.24 ± 0.03
CON(C)C(C)CSC | C/N=C(\C)CSC.CO | 2.55 ± 0.03 | -0.89 ± 0.03
COC(N)/C=C(/C)F | C/C(F)=C/C=N.CO | 2.26 ± 0.02 | +0.56 ± 0.02